[1,5] shift of a group, calculated reaction energy (electronic energies, gas phase; closed-shell steps only)

reaction energy in kcal/mol
- CCC(=O)C=C=N[SiH](O)N=O → CC/C(=C/C#N)O[SiH](O)N=O: -19.2 ± 2.1
- O=C1C(Cl)=CCC1F → C=C/C(Cl)=C1/OC1F: 46.9 ± 0.6
- C=C=C/C=C1/SC12N=NC=C2Br → C=C1C=CC(=S)C12N=NC=C2Br: -43.1 ± 0.8
- C=C1C=C(C)C(Cl)C1=C → C=C1C=C(C)C=C1CCl: -1.4 ± 0.6
- Cc1ncoc(=O)c1CCl → C=C1C(=O)OC(Cl)N=C1C: 11.8 ± 0.7
- CN(S)/N=C\C#CNO → C/N=N/C=C=C(S)NO: -16.7 ± 0.6
- C=N/C(F)=C1/CN1 → C=C1NCN=C1F: -48.6 ± 0.5
- CC#CC1=NC1Cl → CC(Cl)=C=C1C=N1: 15.4 ± 0.5
- C[SiH2]C/N=C(/O)C#N → C=NC(O)=C=N[SiH2]C: 20.2 ± 0.6
- CN(S)/N=C\C#CNO → CC(=C=C/N=N/S)NO: -16.6 ± 0.6